Computed reactions and barriers (gas phase, no zero-point energy; products apart, ions in contact; machine-learned potential)

O=[N:1][C@H:2]1C2=C[CH2:3][C@@:4]1(S)CC2>>O=[N-:1].[SH+]=[C:4]1CCC(C=[CH2:3])=[CH:2]1
broken N1–C2, C3–C4
barrier 33.4 ± 2.1 kcal/mol; ΔE -24.1 ± 2.1 kcal/mol

O=N[C@H:1]1C2=[CH:2]C[C@@:3]1(S)CC2>>O=N/[CH:1]=C1\CC[C@@:3]2(S)C[C@@H:2]12
broken C1–C3; formed C2–C3
barrier 34.0 ± 2.1 kcal/mol; ΔE -40.6 ± 0.7 kcal/mol

O=N[C@H]1C2=[CH:1]C[C@@]1(S)[CH2:2][CH2:3]2>>O=N[C@H]1C(=[CH2:3])[C@@H:1]2C[C@@]1(S)[CH2:2]2
broken C2–C3; formed C1–C2
barrier 38.1 ± 2.2 kcal/mol; ΔE -29.0 ± 0.7 kcal/mol

O=N[C@@H:1]1C2=CC[C@:2]1([SH:3])CC2>>O=[N+]=[CH:1]C1=CC[CH:2]([S-:3])CC1
broken C1–C2, S3–H4; formed C2–H4
barrier 62.2 ± 0.8 kcal/mol; ΔE -24.7 ± 2.1 kcal/mol

O=N[C@H]1C2=CC[C@@:1]1([SH:2])[CH2:3]C2>>O=NC1C(C[CH3:3])=CC[C:1]1=[S:2]
broken C1–C3, S2–H4; formed C3–H4
barrier 69.3 ± 0.7 kcal/mol; ΔE -44.5 ± 0.7 kcal/mol


CC[CH2:4][O:3][C:2](C)(Cl)C#[CH:1]>>CC[CH:4]=[O:3].C[C:2](Cl)=C=[CH2:1]
broken C2–O3, C4–H5; formed C1–H5
barrier 50.1 ± 0.6 kcal/mol; ΔE 5.7 ± 0.6 kcal/mol

CC[CH2:5]O[C:3](C)([C:2]#[CH:1])[Cl:4]>>CC[CH:5]1O[C:3](C)=[C:2]([Cl:4])[CH2:1]1
broken C3–Cl4, C5–H6; formed C1–C5, C1–H6, C2–Cl4
barrier 60.7 ± 0.6 kcal/mol; ΔE -36.8 ± 0.6 kcal/mol

C#CC(C)(Cl)[O:1][CH2:2][CH2:3]C>>C#CC(C)(Cl)[OH:1].C[CH:3]=[CH2:2]
broken O1–C2, C3–H4; formed O1–H4
barrier 67.5 ± 0.6 kcal/mol; ΔE 16.5 ± 0.6 kcal/mol

CCC[O:3][C:2](C)(Cl)C#[CH:1]>>CCC[O:3][CH:1]=C=[C:2](C)Cl
broken C2–O3; formed C1–O3
barrier 69.9 ± 0.6 kcal/mol; ΔE -1.6 ± 0.6 kcal/mol

C[C:3](OC[CH2:5]C)([C:2]#[CH:1])[Cl:4]>>C[C:3]1=[C:2]([Cl:4])[CH2:1][CH:5](C)CO1
broken C3–Cl4, C5–H6; formed C1–C5, C1–H6, C2–Cl4
barrier 76.0 ± 0.6 kcal/mol; ΔE -39.1 ± 0.6 kcal/mol

C[C:3](OCC[CH3:5])([C:2]#[CH:1])[Cl:4]>>C[C:3]1=[C:2]([Cl:4])[CH2:1][CH2:5]CCO1
broken C3–Cl4, C5–H6; formed C1–C5, C1–H6, C2–Cl4
barrier 77.0 ± 0.7 kcal/mol; ΔE -32.0 ± 0.6 kcal/mol


C=CO[C:1]#C[N:2](N)[CH2:3][S:4]CN>>C=CO[C:1](=C=[N:2]N)[S+:4](CN)[CH2-:3]
broken N2–C3; formed C1–S4
barrier 36.3 ± 0.8 kcal/mol; ΔE 27.4 ± 0.8 kcal/mol

C=CO[C:1]#CN(N)CSC[NH2:2]>>C=CO[CH:1]1[C]N(N)CSC[NH:2]1
broken N2–H3; formed C1–N2, C1–H3
barrier 43.7 ± 0.8 kcal/mol; ΔE -14.2 ± 0.8 kcal/mol

NCSCN(N)[C:4]#C[O:3][CH:2]=[CH2:1]>>NCSCN(N)[CH:4]=C=[O:3].[CH:1]#[CH:2]
broken C1–H5, C2–O3; formed C4–H5
barrier 45.3 ± 0.8 kcal/mol; ΔE 1.3 ± 0.8 kcal/mol

C=COC#CN(N)C[S:1][CH2:2][NH2:3]>>C=COC#CN(N)C[SH:1].[CH2:2]=[NH:3]
broken S1–C2, N3–H4; formed S1–H4
barrier 48.4 ± 0.8 kcal/mol; ΔE 23.9 ± 0.8 kcal/mol

C=COC#C[N:1]([NH2:2])[CH2:3]SCN>>C=COC#C/[N:1]=[CH:3]\SCN.[NH3:2]
broken N1–N2, C3–H4; formed N2–H4
barrier 67.3 ± 0.8 kcal/mol; ΔE -17.4 ± 0.8 kcal/mol